Computed reactions, easiest found (gas phase, no zero-point energy; products apart; closed-shell steps only)

Reactions of C=C=C(PC)C(C)CC
1. C/C=C/C.CC#CPC; Ea = 58.9 ± 0.6 kcal/mol   ΔE = 19.4 ± 0.6 kcal/mol
2. CCC(C)C1=C(C)P1C; Ea = 59.5 ± 2.1 kcal/mol   ΔE = -4.8 ± 0.6 kcal/mol

---

Reactions of CC1C(=O)CN1C
1. C/C=N\C.C=C=O; Ea = 49.2 ± 2.1 kcal/mol   ΔE = 16.5 ± 0.5 kcal/mol  (retro-[2+2] cycloaddition)
2. C=NC.CC=C=O; Ea = 52.3 ± 0.5 kcal/mol   ΔE = 19.7 ± 0.5 kcal/mol  (retro-[2+2] cycloaddition)
3. C[C@@H]1[C@@H]2O[C@@H]2N1C; Ea = 52.5 ± 0.5 kcal/mol   ΔE = 27.9 ± 0.5 kcal/mol
4. C=CC(=O)CNC; Ea = 67.7 ± 0.5 kcal/mol   ΔE = -3.8 ± 0.5 kcal/mol
5. CC1C(O)=CN1C; Ea = 83.5 ± 0.5 kcal/mol   ΔE = 17.5 ± 0.5 kcal/mol
6. CC1C2(O)[CH-][N+]12C; Ea = 86.3 ± 0.6 kcal/mol   ΔE = 71.5 ± 0.5 kcal/mol
7. C[C-]1C2(O)C[N+]12C; Ea = 87.6 ± 0.6 kcal/mol   ΔE = 74.8 ± 0.6 kcal/mol